Computed reactions, easiest found (electronic energies, gas phase; products apart; closed-shell steps only; machine-learned potential)

reaction, reaction energy, barrier (kJ/mol)
CC#C[C@H](O)/C=C/C(=O)[C@@H]1CO1>>CC1=CC(O)=C[C@@H]1C(=O)[C@@H]1CO1  -146 ± 2  279 ± 2
NN1NN2SC2(Br)O1>>N[N-]/[NH+]=N/SC(=O)Br  -245 ± 2  4 ± 2
NN1NN2SC2(Br)O1>>N=NC(=S)Br.NN=O  -86 ± 3  61 ± 4
N/C(=C/CS)CF>>N/C(=C\F)CCS  -4 ± 2  182 ± 2
N/C(=C/CS)CF>>C=C/C(N)=C/F.S  72 ± 2  184 ± 2
N/C(=C/CS)CF>>C=CC(N)(S)CF  21 ± 2  195 ± 9
N/C(=C/CS)CF>>C=CC(=N)CF.S  67 ± 2  226 ± 2
N/C(=C/CS)CF>>N[C@H](CF)[C@H]1CS1  -3 ± 2  255 ± 2
N/C(=C/CS)CF>>C=C(N)C(F)CS  -12 ± 2  278 ± 2
C=C1POCC1F>>F[C@H]1COP2C[C@@H]12  -22 ± 2  211 ± 9
C=C1POCC1F>>C=C1C=COP1.F  21 ± 2  255 ± 2
C=C1POCC1F>>FCC1=CCOP1  -2 ± 2  266 ± 2
C=C1POCC1F>>CC1=POCC1F  -44 ± 2  284 ± 2
C=C1POCC1F>>F[C@]12C[C@H]1COP2  35 ± 2  309 ± 9
C=C1POCC1F>>CC(=P)C(F)C=O  67 ± 2  322 ± 2
C=C1POCC1F>>C=C(P=O)C(C)F  -20 ± 2  394 ± 9
CC[C@H](C)N1OCC[C@H](C)S1>>CCC(C)/N=S1\OCCC1C  -40 ± 3  190 ± 9
C=CN(CN)CF>>C=CN=C.C=N.F  155 ± 2  179 ± 2
C=CN(CN)CF>>C/C=N/CF.C=N  77 ± 2  205 ± 2
C=CN(CN)CF>>C/C=N\CF.C=N  97 ± 2  234 ± 2
C=CN(CN)CF>>C=CNCF.C=N  90 ± 2  283 ± 2
C=CN(CN)CF>>C=CN.C=NCF  88 ± 2  284 ± 2
C=CN(CN)CF>>CC1NCN1CF  44 ± 2  343 ± 2
C=CN(CN)CF>>FCN1CCNC1  -21 ± 2  465 ± 2